Lowest calculated barriers found (gas phase, electronic energies; reactants and products apart; closed-shell steps only)

C=C(C)CC(C)(C)O

| product | reaction energy (eV) | barrier (eV) | kind |
|---|---|---|---|
| C=C(C)C.CC(C)=O | 0.43 ± 0.01 | 1.87 ± 0.01 | loss of acetone |
| C=C(C)C.C=C(C)O | 0.91 ± 0.01 | 2.70 ± 0.02 |  |
| CC1(C)CC(C)(C)O1 | 0.09 ± 0.01 | 2.78 ± 0.01 |  |
| C=C(C)CC(=C)C.O | 0.66 ± 0.01 | 3.02 ± 0.02 | loss of water |
| CC1COC(C)(C)C1 | -0.32 ± 0.01 | 3.42 ± 0.01 |  |
| C.C=C(C)CC(C)=O | 0.36 ± 0.01 | 3.86 ± 0.01 | loss of methane |
| CC1(C)CC1(C)CO | 0.54 ± 0.01 | 3.91 ± 0.01 |  |

C=C(F)C(=S)C1=NOO1.CCC#CPS

| product | reaction energy (eV) | barrier (eV) | kind |
|---|---|---|---|
| C=C(F)C(S)(C(=C=CC)PS)C1=NOO1 | -0.67 ± 0.05 | 1.03 ± 0.05 | addition |
| CC=C=C(PS)C(C)(F)C(=S)C1=NOO1 | -1.00 ± 0.05 | 1.41 ± 0.05 | addition |

CON(C)C(=N)SPC

| product | reaction energy (eV) | barrier (eV) | kind |
|---|---|---|---|
| C=P.CON(C)C(N)=S | 1.10 ± 0.03 | 1.66 ± 0.03 |  |
| C/N=C(/N)SPC.C=O | -0.95 ± 0.03 | 1.74 ± 0.03 | loss of formaldehyde |
| C/N=C(\N)SPC.C=O | -0.96 ± 0.03 | 1.81 ± 0.03 | loss of formaldehyde |
| CON(C)[C]NP(C)S | 0.49 ± 0.03 | 2.20 ± 0.04 |  |
| C=NC(=N)SPC.CO | -0.57 ± 0.03 | 2.69 ± 0.03 | loss of methanol |

CCC(C=O)/C=N/C

| product | reaction energy (eV) | barrier (eV) | kind |
|---|---|---|---|
| C=C.CN/C=C/C=O | 0.88 ± 0.02 | 2.31 ± 0.03 | loss of ethylene |
| CC/C(C=O)=C/NC | -0.36 ± 0.02 | 2.33 ± 0.02 | [1,3] hydrogen shift |
| CCC(/C=N/C)=C\O | 0.16 ± 0.02 | 2.96 ± 0.02 | [1,3] hydrogen shift |
| C=N[C@@H]1[C@@H](O)[C@@H]1CC | 0.83 ± 0.02 | 3.07 ± 0.03 |  |
| C=O.CCC=C=NC | 1.61 ± 0.02 | 3.30 ± 0.02 | loss of formaldehyde |

COC(=O)CC(=[NH2+])O

| product | reaction energy (eV) | barrier (eV) | kind |
|---|---|---|---|
| C/[O+]=C(\O)CC(=N)O | 1.23 ± 0.02 | 2.53 ± 0.02 |  |
| COC(=O)CC([NH3+])=O | 0.71 ± 0.02 | 2.56 ± 0.02 | [1,3] hydrogen shift |
| CO/C(O)=C/C(=[NH2+])O | 0.54 ± 0.02 | 2.68 ± 0.03 |  |
| COC(=O)OC(C)=[NH2+] | 0.36 ± 0.02 | 3.98 ± 0.03 |  |

C=C/C=C/C.CC1CC=NP1

| product | reaction energy (eV) | barrier (eV) | kind |
|---|---|---|---|
| C[C@@H]1C[C@@H]2[C@H](C)C=CCN2P1 | -1.38 ± 0.03 | 1.10 ± 0.03 | [4+2] cycloaddition |
| C/C=C/CCN1C=CC(C)P1 | -0.60 ± 0.03 | 1.92 ± 0.04 | addition |

CC[SiH](CC)C(C)(O)CN

| product | reaction energy (eV) | barrier (eV) | kind |
|---|---|---|---|
| CC[SiH](CC)/C(C)=C/N.O | 0.13 ± 0.03 | 2.90 ± 0.03 | loss of water |
| C=C(CN)[SiH](CC)CC.O | 0.54 ± 0.03 | 2.95 ± 0.03 | loss of water |
| CC[Si](CC)=C(C)CN.O | 1.46 ± 0.03 | 3.30 ± 0.03 | loss of water |
| C.CC[SiH](CC)C(=O)CN | 0.49 ± 0.03 | 3.86 ± 0.03 | loss of methane |
| C=N.CC[SiH](CC)C(C)O | 1.17 ± 0.03 | 4.56 ± 0.03 |  |
| C.CC[SiH](CC)/C(O)=C/N | 0.53 ± 0.03 | 4.60 ± 0.03 | loss of methane |

CO/C(C)=N/C(C)=N

| product | reaction energy (eV) | barrier (eV) | kind |
|---|---|---|---|
| C=C(/N=C(/C)N)OC | 0.35 ± 0.02 | 1.32 ± 0.02 | [1,5] hydrogen shift |

CC(=O)ONCCCO

| product | reaction energy (eV) | barrier (eV) | kind |
|---|---|---|---|
| CC(=O)O.N=CCCO | -1.07 ± 0.03 | 1.92 ± 0.03 | loss of acetic acid |
| CC(=O)O.OCC1CN1 | -0.33 ± 0.03 | 2.73 ± 0.03 | loss of acetic acid |
| C=C(O)ONCCCO | 1.22 ± 0.03 | 3.46 ± 0.03 | [1,3] hydrogen shift |
| C[C@@]1(O)ONC[C@@H]1CO | 0.30 ± 0.03 | 3.88 ± 0.03 |  |
| C=NOC(C)=O.CCO | 0.85 ± 0.03 | 4.48 ± 0.03 | loss of ethanol |

CC(O)C1=CCCN1

| product | reaction energy (eV) | barrier (eV) | kind |
|---|---|---|---|
| C[C@@H]1O[C@@]12CCCN2 | 0.46 ± 0.02 | 2.16 ± 0.02 |  |
| C[C@@H]1O[C@]12CCCN2 | 0.45 ± 0.02 | 2.19 ± 0.02 |  |
| C=C[C-]([NH+]=C)C(C)O | 1.72 ± 0.02 | 3.17 ± 0.09 | ring opening |
| C[C@@H]1[C@@H]2CCN[C@]12O | 0.61 ± 0.02 | 3.31 ± 0.09 |  |
| C1=CNCC1.CC=O | 0.76 ± 0.02 | 3.90 ± 0.02 | loss of acetaldehyde |
| C/C=C1/C=CCN1.O | 0.38 ± 0.02 | 3.91 ± 0.02 | loss of water |

CC(=O)ONCN

| product | reaction energy (eV) | barrier (eV) | kind |
|---|---|---|---|
| CC(=O)O.N=CN | -1.44 ± 0.02 | 1.91 ± 0.02 | loss of acetic acid |
| CC(=O)OC(N)N | -1.85 ± 0.02 | 2.11 ± 0.02 |  |
| CC1(O)NCNO1 | 0.30 ± 0.02 | 2.17 ± 0.02 |  |
| C=NOC(C)=O.N | 0.52 ± 0.02 | 2.21 ± 0.02 | loss of ammonia |
| C=N.CC(=O)ON | 0.97 ± 0.02 | 2.75 ± 0.02 |  |
| C=C(O)ONCN | 1.22 ± 0.02 | 3.31 ± 0.02 | [1,3] hydrogen shift |

FN1ON=C2N=CC2C1=S

| product | reaction energy (eV) | barrier (eV) | kind |
|---|---|---|---|
| O=NC1=[N+]=CC1/C([S-])=N\F | 0.09 ± 0.09 | 0.53 ± 0.09 | ring opening |
| O=NC1=[N+]=CC1/C([S-])=N/F | 0.11 ± 0.09 | 0.69 ± 0.09 | ring opening |
| O=N/N=C1/N=CC1C(F)=S | -2.66 ± 0.03 | 0.96 ± 0.09 |  |
| FN1ON=C=N/C=C\C1=S | 0.15 ± 0.03 | 1.69 ± 0.03 | ring opening |